Isomers by computed energy, kcal/mol (electronic energies, gas phase; best shapes found; machine-learned potential, ±0.6 kcal/mol)

| isomer | energy |
|---|---|
| C=C1O[C@H](C)[C@@H]1NC | 0 |
| C#C[C@@H](NC)[C@@H](C)O | 6 |
| CC1OC[C-]2C1[NH+]2C | 39 |

| isomer | energy |
|---|---|
| CN(C)OC1(NN)CCS1 | 0 |
| CN(C)OC(CC=S)NN | 6 |
| CN(C)OC(/C=C/S)NN | 9 |

| isomer | energy |
|---|---|
| CC(=O)C(N)(F)S | 0 |
| C[C@@]1(O)S[C@@]1(N)F | 7 |
| C=C(O)C(N)(F)S | 10 |
| CC(=O)C([NH3+])(F)[S-] | 14 |
| C[C@@]1(O)N[C@]1(F)S | 24 |

| isomer | energy |
|---|---|
| CC1C=C(CN)CS1 | 0 |
| CC(=S)/C=C(\C)CN | 13 |
| C=C(CN)[C@@H]1S[C@H]1C | 15 |
| C=C(CN)/C(S)=C/C | 17 |
| C=C(CN)C(C)C=S | 20 |
| C=CC(S)C(=C)CN | 23 |
| C=C([CH-]/[S+]=C\C)CN | 49 |

| isomer | energy |
|---|---|
| CC(C)C#CC(=S)CC(C)N | 0 |
| CC(C)C#C[C@@]1(S)C[C@H](C)N1 | 12 |
| CC(C)[C@@H]1N[C@H](C)CC2=C1S2 | 15 |

| isomer | energy |
|---|---|
| CC(=O)/C(CS)=C(/Br)CF | 0 |
| CC1(O)SC/C1=C(\Br)CF | 3 |
| C/C(O)=C(CS)\C(Br)=C\F | 5 |
| OC1=C(CS)C(Br)(CF)C1 | 5 |
| C=C(O)[C@@]1([C@H](Br)CF)CS1 | 6 |
| C=C(O)/C(CS)=C(/Br)CF | 9 |

| isomer | energy |
|---|---|
| C=C(Br)C1=CNC1 | 0 |
| C=C=C(Br)CC=N | 0 |
| BrC1=CCC12CN2 | 9 |
| Br[C@@H]1C[C@H]2N3C[C@]123 | 31 |
| BrC1=C2CNC2C1 | 34 |

| isomer | energy |
|---|---|
| CN1CCC(N)S1 | 0 |
| CN1CCC1SN | 16 |
| CN1CC[CH-][S+]1N | 45 |
| C/N=C/C[CH-][SH+]N | 54 |

| isomer | energy |
|---|---|
| C=NC(S)NC(=O)C=O | 0 |
| S=CNC1=COCNO1 | 45 |
| SC1NC2=COCN1O2 | 83 |

| isomer | energy |
|---|---|
| COC(CN(C)C(C)=O)OC | 0 |
| COC(=O)CN(C)C(C)OC | 3 |
| COC1(OC)CN(C)C(C)O1 | 10 |